Easiest reactions found, calculated (electronic energies, gas phase; reactants and products apart; closed-shell steps only)

C[C@@H]1C(=O)[C@@H]1C=O

| product | barrier (eV) | reaction energy (eV) |
|---|---|---|
| CC1C=COC1=O | 0.53 ± 0.01 | -1.79 ± 0.02 |
| C/C=C\C=O.[C-]#[O+] | 0.98 ± 0.01 | -0.88 ± 0.01 |
| CC(C=O)C=C=O | 1.17 ± 0.02 | -0.82 ± 0.01 |
| C=CC(=O)/C=C\O | 1.22 ± 0.01 | -1.21 ± 0.01 |
| CC1C(=O)/C1=C\O | 2.64 ± 0.02 | 0.52 ± 0.01 |

C=NC(O)=C=S.COC1C=C1C

| product | barrier (eV) | reaction energy (eV) |
|---|---|---|
| CO[C@@H]1[C@H]2CN=C(O)C(=S)[C@]21C | 0.31 ± 0.04 | -3.90 ± 0.04 |
| CO[C@@H]1[C@H]2C(=S)C(O)=NC[C@@]12C | 0.37 ± 0.04 | -3.91 ± 0.04 |
| COC1(C/N=C(/O)C=S)C=C1C | 1.30 ± 0.09 | -1.72 ± 0.04 |
| C/N=C(/O)C(=S)CC1=CC1OC | 1.54 ± 0.09 | -1.76 ± 0.04 |
| C/N=C(/O)C(=S)COC1C=C1C | 1.70 ± 0.09 | -1.84 ± 0.04 |

C=COCCCOC

| product | barrier (eV) | reaction energy (eV) |
|---|---|---|
| C=CCOC.CC=O | 2.20 ± 0.01 | 0.36 ± 0.01 |
| C.C=COCCC=O | 4.06 ± 0.09 | -0.06 ± 0.01 |

CS/C(C)=C(\C)CO

| product | barrier (eV) | reaction energy (eV) |
|---|---|---|
| C=C(C)C(=C)SC.O | 2.68 ± 0.03 | 0.33 ± 0.02 |
| C.C=C(CO)C(C)=S | 3.03 ± 0.02 | 0.50 ± 0.02 |
| CS[C@@H](C)[C@]1(C)CO1 | 3.03 ± 0.02 | 0.37 ± 0.02 |
| C/C=C(/C)SC.C=O | 3.14 ± 0.02 | 0.78 ± 0.02 |
| C=C=C(C)CO.CS | 3.72 ± 0.02 | 1.50 ± 0.02 |

COC1(C)CCC=N1

| product | barrier (eV) | reaction energy (eV) |
|---|---|---|
| C=O.CC1=NCCC1 | 1.99 ± 0.02 | 0.51 ± 0.02 |
| CC1=NC=CC1.CO | 2.46 ± 0.02 | 0.67 ± 0.02 |
| C=C1CCC=N1.CO | 2.89 ± 0.02 | 0.83 ± 0.02 |
| C.COC1=NC=CC1 | 3.10 ± 0.02 | 0.46 ± 0.02 |

C=CC(NC)/C(C)=C(\C)CCl

| product | barrier (eV) | reaction energy (eV) |
|---|---|---|
| C=C(CCl)[C@@]1(C)[C@@H](C)[C@@H]1NC | 1.81 ± 0.03 | 0.19 ± 0.03 |
| C/C=C/C(C)=C(\C)CCl.C=N | 2.26 ± 0.03 | 0.44 ± 0.03 |

ONC(F)(F)P1OS1.OP1=CC=1

| product | barrier (eV) | reaction energy (eV) |
|---|---|---|
| OP1CC1ONC(F)(F)P1OS1 | 2.11 ± 0.04 | -0.95 ± 0.04 |

C#CC#CN=C.NO[C@@H]1O[C@H]1F

| product | barrier (eV) | reaction energy (eV) |
|---|---|---|
| C#CC=C=NC[C@@]1(F)O[C@H]1ON | 2.56 ± 0.04 | -1.53 ± 0.04 |
| C=NC=C=C=C[C@@]1(ON)O[C@H]1F | 2.98 ± 0.04 | -1.42 ± 0.04 |